Lowest calculated barriers found (gas phase, electronic energies; reactants and products apart; closed-shell steps only; from a machine-learned potential)

Reactions of CC/C(F)=C\Cl.N#CS/C=C/Br
  C/C=C(\F)C(Cl)C(=N)S/C=C/Br   barrier 33.7 ± 0.8 kcal/mol, reaction energy -15.2 ± 0.8 kcal/mol
  C/C=C(/F)[C@@H](Cl)[C@@H](CBr)SC#N   barrier 37.9 ± 0.8 kcal/mol, reaction energy -23.4 ± 0.8 kcal/mol
  C/C=C(\F)C(Cl)/N=C/S/C=C/Br   barrier 41.8 ± 0.8 kcal/mol, reaction energy -10.7 ± 0.8 kcal/mol
  CC[C@@]1(F)N=C(S/C=C/Br)[C@H]1Cl   barrier 61.5 ± 0.8 kcal/mol, reaction energy -13.9 ± 0.8 kcal/mol


Reactions of C[C@@H]1CON(C)[C@H](O)S1
  C=N[C@H](O)S[C@H](C)CO   barrier 62.3 ± 0.6 kcal/mol, reaction energy -21.9 ± 0.6 kcal/mol
  C=CCON(C)C(O)S   barrier 75.6 ± 2.1 kcal/mol, reaction energy 20.7 ± 0.7 kcal/mol


Reactions of NC(O)C=C(O)O
  N.O=C(O)/C=C/O   barrier 16.0 ± 0.5 kcal/mol, reaction energy -4.0 ± 0.5 kcal/mol
  N/C=C/C(=O)O.O   barrier 21.6 ± 0.5 kcal/mol, reaction energy -10.0 ± 0.5 kcal/mol
  N/C=C\C(=O)O.O   barrier 34.0 ± 0.5 kcal/mol, reaction energy -14.8 ± 0.5 kcal/mol
  N.O=CC=C(O)O   barrier 48.2 ± 0.5 kcal/mol, reaction energy -2.2 ± 0.5 kcal/mol
  N/C(O)=C\C(=O)O.[H][H]   barrier 50.3 ± 0.5 kcal/mol, reaction energy -1.2 ± 0.5 kcal/mol
  N/C=C/C(O)(O)O   barrier 54.3 ± 0.5 kcal/mol, reaction energy -0.1 ± 0.5 kcal/mol
  N=CC=C(O)O.O   barrier 57.1 ± 0.5 kcal/mol, reaction energy 14.2 ± 0.5 kcal/mol


Reactions of CC(=C=NCO)C(C)C
  C=O.CC(C)C(C)C#N   barrier 24.9 ± 0.7 kcal/mol, reaction energy -9.4 ± 0.6 kcal/mol
  CC(C)C(C)(C#N)CO   barrier 49.3 ± 2.1 kcal/mol, reaction energy -28.1 ± 0.6 kcal/mol